Lowest calculated barriers found (electronic energies, gas phase; reactants and products apart; closed-shell steps only)

C=C1CC2ON12.CN/C=N/N
* C/N=C/N(N)[C@@]1(C)C[C@@H]2ON21, barrier 150 ± 3 kJ/mol   ΔE = -116 ± 3 kJ/mol  (addition)

* * *

CC(=N)CPS.CC1ON=C1Cl
* CC(=N)CP(S)[C@@]1(Cl)NO[C@H]1C, barrier 185 ± 4 kJ/mol   ΔE = -70 ± 4 kJ/mol  (addition)

* * *

CC/C(=C\Cl)C(C)[SiH3]
* CC[C@@]1(CCl)[SiH2][C@@H]1C, barrier 240 ± 3 kJ/mol   ΔE = +37 ± 2 kJ/mol
* CC[C@@H]1[C@H](C)[SiH2][C@H]1Cl, barrier 276 ± 9 kJ/mol   ΔE = -16 ± 2 kJ/mol
* C/C=C(/CC)C[SiH2]Cl, barrier 300 ± 2 kJ/mol   ΔE = -170 ± 2 kJ/mol
* CC1[SiH2]CC/C1=C\Cl.[H][H], barrier 338 ± 2 kJ/mol   ΔE = +58 ± 2 kJ/mol  (loss of hydrogen)
* CC[C@@]1(CCl)C[C@@H]1[SiH3], barrier 360 ± 9 kJ/mol   ΔE = +16 ± 2 kJ/mol
* CC/C(Cl)=C\C(C)[SiH3], barrier 371 ± 2 kJ/mol   ΔE = -3 ± 2 kJ/mol